[2,3] sigmatropic shift: 4 computed examples (gas phase, no zero-point energy; ±0.03 eV)

barrier, reaction energy in eV
- CC(=S)C(=S)/N=C\C(=O)O → C[C]SC(N=C=S)C(=O)O: 1.48, +1.38
- CCC(=S)C(C)(F)N(O)S → CC/C(S/[SH]=N\O)=C(/C)F: 1.48, +1.28
- N#CON(S)C(=O)F → O=C=N[SH+]/N=C(\[O-])F: 0.24, -1.89
- CCC(=C=S)C1CSS1 → CCC1=CCS(=S)C1=S: 0.87, -0.58